Lowest calculated barriers found (gas phase, electronic energies; reactants and products apart; closed-shell steps only)

{
  "reactant": "CC1CC(C(=O)P)=C=C[SiH2]1",
  "reactions_kcal_mol": [
    {
      "product": "C[C@@H]1C[C@@]2(C=C[SiH2]1)PC2=O",
      "barrier": 21.2,
      "reaction_energy": -15.7,
      "error": 0.8
    },
    {
      "product": "CC1CC(C(O)=P)=C=C[SiH2]1",
      "barrier": 49.0,
      "reaction_energy": 5.8,
      "error": 0.7,
      "type": "[1,3] hydrogen shift"
    }
  ]
}

* * *

{
  "reactant": "C1CC2N=C2N1.CC1ON=C1Br",
  "reactions_kcal_mol": [
    {
      "product": "CC1=C(Br)N([C@@]23NCC[C@H]2N3)O1",
      "barrier": 50.5,
      "reaction_energy": 30.7,
      "error": 0.8,
      "type": "addition"
    }
  ]
}

* * *

{
  "reactant": "C=C(F)[C@@H](N=O)O[C@@H](N)O",
  "reactions_kcal_mol": [
    {
      "product": "C=C(F)C(O)N=O.NC=O",
      "barrier": 31.1,
      "reaction_energy": -3.1,
      "error": 0.7
    },
    {
      "product": "C=C(F)C(N=O)OC=O.N",
      "barrier": 39.6,
      "reaction_energy": 1.4,
      "error": 0.7,
      "type": "loss of ammonia"
    },
    {
      "product": "C=C(F)/C=N/O.NC(=O)O",
      "barrier": 45.2,
      "reaction_energy": -37.8,
      "error": 0.7
    },
    {
      "product": "C[C@]1(F)O[C@H](N)O[C@@H]1N=O",
      "barrier": 58.8,
      "reaction_energy": -23.0,
      "error": 0.7
    },
    {
      "product": "C=C(F)C(N=O)OC=N.O",
      "barrier": 59.5,
      "reaction_energy": 10.2,
      "error": 0.7,
      "type": "loss of water"
    },
    {
      "product": "C=C(F)/C(=N\\O)OC(N)O",
      "barrier": 63.0,
      "reaction_energy": -19.1,
      "error": 0.7,
      "type": "[1,3] hydrogen shift"
    }
  ]
}

* * *

{
  "reactant": "C=C1C[C@@H](NC)[C@@H]1OC",
  "reactions_kcal_mol": [
    {
      "product": "C=C(C)C(/C=N/C)OC",
      "barrier": 41.0,
      "reaction_energy": -11.6,
      "error": 0.6
    },
    {
      "product": "C/N=C/C/C(C)=C\\OC",
      "barrier": 42.1,
      "reaction_energy": -14.0,
      "error": 0.6
    },
    {
      "product": "C=C(C/C=N/C)COC",
      "barrier": 84.8,
      "reaction_energy": -9.6,
      "error": 0.6
    }
  ]
}

* * *

{
  "reactant": "FC1(F)CO1.O=C=C1OC1=S",
  "reactions_kcal_mol": [
    {
      "product": "O=C1OCC(F)(F)C12OC2=S",
      "barrier": 40.3,
      "reaction_energy": -79.8,
      "error": 0.8
    },
    {
      "product": "O=C1C(F)(F)OCC12OC2=S",
      "barrier": 43.4,
      "reaction_energy": -69.6,
      "error": 0.8
    }
  ]
}

* * *

{
  "reactant": "C[C@@H](F)[C@@H]1C=CCN(C)O1",
  "reactions_kcal_mol": [
    {
      "product": "CC(F)C1=C[CH-]C[NH+](C)O1",
      "barrier": 62.0,
      "reaction_energy": 54.0,
      "error": 0.7,
      "type": "hydrogen shift"
    },
    {
      "product": "C/N=C\\C=C/[C@H](O)[C@@H](C)F",
      "barrier": 64.7,
      "reaction_energy": -21.8,
      "error": 2.1
    },
    {
      "product": "C=NC/C=C\\[C@H](O)[C@@H](C)F",
      "barrier": 65.2,
      "reaction_energy": -18.2,
      "error": 0.7
    },
    {
      "product": "C=CC[C@H](ON=C)[C@@H](C)F",
      "barrier": 65.4,
      "reaction_energy": 7.7,
      "error": 0.7
    },
    {
      "product": "C=CC1C=CCN(C)O1.F",
      "barrier": 68.5,
      "reaction_energy": 17.4,
      "error": 0.7,
      "type": "loss of hydrogen fluoride"
    },
    {
      "product": "C/C(F)=C/C=C\\CN(C)O",
      "barrier": 69.3,
      "reaction_energy": 9.6,
      "error": 0.8
    },
    {
      "product": "C=CF.CN1CCC=CO1",
      "barrier": 73.0,
      "reaction_energy": 27.6,
      "error": 0.7
    }
  ]
}

* * *

{
  "reactant": "C/C(=C/O)C(O)NN",
  "reactions_kcal_mol": [
    {
      "product": "C/C(C=O)=C/O.NN",
      "barrier": 20.8,
      "reaction_energy": 6.3,
      "error": 0.6
    },
    {
      "product": "CC(=C/O)/C=N/N.O",
      "barrier": 48.5,
      "reaction_energy": -2.3,
      "error": 0.6,
      "type": "loss of water"
    }
  ]
}

* * *

{
  "reactant": "C[C@@H]1CNC2=C1C[C@H]2OCO",
  "reactions_kcal_mol": [
    {
      "product": "C=C1/C(=C/OCO)NCC1C",
      "barrier": 28.9,
      "reaction_energy": -23.7,
      "error": 0.8,
      "type": "ring opening"
    },
    {
      "product": "C[C@@H]1CN[C@@]23OCO[C@@H]2C[C@@H]13",
      "barrier": 37.8,
      "reaction_energy": -29.4,
      "error": 0.8
    },
    {
      "product": "C=O.C[C@@H]1CNC2=C1C[C@H]2O",
      "barrier": 47.5,
      "reaction_energy": 16.4,
      "error": 0.8,
      "type": "loss of formaldehyde"
    },
    {
      "product": "C[C@@H]1CN=C[C@]12C[C@H]2OCO",
      "barrier": 70.2,
      "reaction_energy": -18.8,
      "error": 0.8
    }
  ]
}